Lowest calculated barriers found (gas phase, no zero-point energy; closed-shell steps only; machine-learned potential)

{"reactant": "CSC1=CCC(C)S1", "reactions_kcal_mol": [{"product": "CSC(=S)[C@@H]1C[C@@H]1C", "barrier": 61.1, "reaction_energy": 13.6, "error": 2.1, "type": "[1,3] shift of a group"}, {"product": "CSC1=C[CH-]C(C)[SH+]1", "barrier": 62.9, "reaction_energy": 52.8, "error": 0.6, "type": "hydrogen shift"}, {"product": "C=CC/C=C(\\S)SC", "barrier": 63.2, "reaction_energy": 22.0, "error": 0.6}, {"product": "C=CCCC(=S)SC", "barrier": 66.9, "reaction_energy": 10.5, "error": 0.6}, {"product": "CC/C=C\\C(=S)SC", "barrier": 67.0, "reaction_energy": 9.2, "error": 0.6}, {"product": "C/C=C/CC(=S)SC", "barrier": 69.7, "reaction_energy": 8.8, "error": 0.6}, {"product": "C/C=C\\CC(=S)SC", "barrier": 73.3, "reaction_energy": 9.8, "error": 0.6}, {"product": "C[C@@H]1C[C@H](C)C(=S)S1", "barrier": 74.2, "reaction_energy": -12.4, "error": 2.1, "type": "[1,3] shift of a group"}, {"product": "CSC1=CCCCS1", "barrier": 84.5, "reaction_energy": 0.1, "error": 0.6}]}